Isomers, calculated energies in kcal/mol (gas phase, no zero-point energy; best shapes found; machine-learned potential, ±0.6 kcal/mol)

| isomer | energy |
|---|---|
| CC1(CBr)CC(=O)N1 | 0.0 |
| CC1(Br)C=C(O)NC1 | 5.9 |
| C/C(=C/C(=N)O)CBr | 6.7 |
| CC1(CBr)CC(O)=N1 | 14.2 |
| CC(N)(C=C=O)CBr | 16.8 |
| CC1(CBr)C=C(O)N1 | 31.0 |

| isomer | energy |
|---|---|
| C=C(C)OC(C)(N)NC | 0.0 |
| CC1(C)NOC(C)(C)N1 | 14.1 |
| C=C(C)ONC(C)(C)N | 28.4 |
| C=C(C)O[N-]C(C)(C)[NH3+] | 84.7 |

| isomer | energy |
|---|---|
| C=C(C)[C@@]1(C=O)N=CC[C@H]1C | 0.0 |
| C=CC1CN1C(C=O)=C(C)C | 32.4 |
| C=C(C)[C@]1(C=O)[C@H](C)[C@H]2CN21 | 38.9 |
| C=C(C)/C(=C/O)[C@H](C)[C@H]1C=N1 | 45.1 |

| isomer | energy |
|---|---|
| CC[Si]1(O)SC1(C)C | 0.0 |
| CC[Si]1([O-])[SH+]C1(C)C | 30.1 |
| CC(C)(S)[Si]1(O)CC1 | 34.4 |
| CC(C)[SH+][Si]1([O-])CC1 | 59.1 |